Lowest calculated barriers found (gas phase, electronic energies; products apart; closed-shell steps only; from a machine-learned potential, ±2 kJ/mol)

C[C@@H]([C@@H](C)N)[C@H](C)N
→ C=C[C@H](C)[C@H](C)N.N: barrier 302 kJ/mol   reaction energy +63 kJ/mol  (loss of ammonia)
→ CC=N.CCC(C)N: barrier 417 kJ/mol   reaction energy +70 kJ/mol